Computed barriers and reaction energies (gas phase, no zero-point energy; relative to the pair in contact; products in contact; closed-shell steps only)

reactant: N#[C-:2].O=C(CCF)[NH2:1]
product: N#[CH:2].[O-]C(CCF)=[NH:1]
bonds: broken N1–H3; formed H3–C2
reaction energy: 0.56 ± 0.02 eV
barrier: 0.60 ± 0.03 eV

reactant: N#[C-:2].NC(=O)[CH2:1]CF
product: N#[CH:2].N/C([O-])=[CH:1]/CF
bonds: broken C1–H3; formed H3–C2
reaction energy: 0.76 ± 0.02 eV
barrier: 1.16 ± 0.02 eV

reactant: N#[C-:3].NC(=O)C[CH2:1][F:2]
product: N#[C:3][CH2:1]CC(N)=O.[F-:2]
bonds: broken C1–F2; formed C1–C3
reaction energy: -0.24 ± 0.02 eV
barrier: 3.05 ± 0.02 eV

reactant: NC(=O)Cc1c[cH:1]c(Cl)c[cH:2]1.O=[N+:3]=[O:4]
product: NC(=O)CC1=C[C@@H:1]2C(Cl)=C[C@H:2]1[N+:3](=O)[O:4]2
bonds: formed C1–O4, C2–N3
reaction energy: 0.32 ± 0.04 eV
barrier: 0.79 ± 0.04 eV

reactant: NC(=O)Cc1c[cH:1]c(Cl)c[cH:2]1.O=[N+:3]=[O:4]
product: NC(=O)CC1=C[C@@H:1]2C(Cl)=C[C@H:2]1[O:4][N+:3]2=O
bonds: formed C1–N3, C2–O4
reaction energy: 0.37 ± 0.04 eV
barrier: 0.82 ± 0.04 eV

reactant: O=C(Cc1ccc(Cl)cc1)[NH2:1].O=[N+]=[O:2]
product: O=N[O:2][NH2+:1]C(=O)Cc1ccc(Cl)cc1
bonds: formed N1–O2
reaction energy: 0.64 ± 0.10 eV
barrier: 2.62 ± 0.10 eV

reactant: CC(=O)[NH:1]S(C)(=O)=[O:2].[Br-]
product: CC(=O)[N:1]=S(C)(=O)[OH:2].[Br-]
bonds: broken N1–H3; formed O2–H3
reaction energy: 0.73 ± 0.03 eV
barrier: 1.05 ± 0.03 eV

reactant: CC(=O)N[S:1](=O)(=O)[CH3:2].[Br-:3]
product: CC(=O)N[S:1](=O)[O-].[CH3:2][Br:3]
bonds: broken S1–C2; formed C2–Br3
reaction energy: 1.21 ± 0.03 eV
barrier: 3.23 ± 0.03 eV

reactant: CC(C)[CH2:1]C(=[O:2])[NH2:3].O=[N+:4]=O
product: CC(C)/[CH:1]=C(\[O:2][N+:4](=O)[O-])[NH3+:3]
bonds: broken C1–H5; formed O2–N4, N3–H5
reaction energy: 0.72 ± 0.03 eV
barrier: 3.60 ± 0.03 eV

reactant: CC(=O)[NH:1]OC(F)(F)F.N#[C-:2]
product: C/C([O-])=[N:1]/OC(F)(F)F.N#[CH:2]
bonds: broken N1–H3; formed H3–C2
reaction energy: -0.18 ± 0.03 eV
barrier: 0.06 ± 0.03 eV

reactant: C[C:1](=O)NOC(F)(F)F.N#[C-:2]
product: C[C:1]([O-])(NOC(F)(F)F)[C:2]#N
bonds: formed C1–C2
reaction energy: 0.66 ± 0.04 eV
barrier: 0.95 ± 0.03 eV

reactant: N#[C-:2].O=C(NOC(F)(F)F)[CH3:1]
product: N#[CH:2].[O-]C(NOC(F)(F)F)=[CH2:1]
bonds: broken C1–H3; formed H3–C2
reaction energy: 0.80 ± 0.03 eV
barrier: 1.24 ± 0.03 eV

reactant: NC(=O)C[S:1](=O)[CH3:2].[Cl-:3]
product: NC(=O)C[S:1][O-].[CH3:2][Cl:3]
bonds: broken S1–C2; formed C2–Cl3
reaction energy: 1.13 ± 0.03 eV
barrier: 2.72 ± 0.03 eV

reactant: CC(=[O:1])[NH:2]C1CC1.[Br-]
product: C/C([OH:1])=[N:2]/C1CC1.[Br-]
bonds: broken N2–H3; formed O1–H3
reaction energy: 0.51 ± 0.03 eV
barrier: 2.16 ± 0.03 eV

reactant: CC(=O)NC1[CH2:1][CH2:2]1.[Br-:3]
product: CC(=O)NC([CH2:1][Br:3])[CH2-:2]
bonds: broken C1–C2; formed C1–Br3
reaction energy: 2.84 ± 0.03 eV
barrier: 3.60 ± 0.09 eV

reactant: CC(=O)[NH:1][CH:2]1CC1.[Br-:3]
product: C1C[CH:2]1[Br:3].CC([O-])=[NH:1]
bonds: broken N1–C2; formed C2–Br3
reaction energy: 2.29 ± 0.03 eV
barrier: 4.32 ± 0.03 eV